[R]C(C)Br with acetaldehyde enolate (substitution at carbon): calculated barriers for 8 substituents R (gas phase, electronic energies; relative to the pair in contact; products in contact; lowest routes found; machine-learned potential)

R = isopropenyl: C=C(C)C(C)Br.C=C[O-] → C=COC(C)C(=C)C.[Br-]

| R | barrier (kJ/mol) | reaction energy (kJ/mol) |
|---|---|---|
| formyl | 29 ± 3 | -123 ± 3 |
| H | 32 ± 2 | -123 ± 2 |
| dihydroxyboryl | 36 ± 3 | -122 ± 3 |
| isopropenyl | 36 ± 3 | -117 ± 3 |
| trifluoromethoxy | 41 ± 4 | -127 ± 3 |
| trimethylsilyl | 48 ± 3 | -102 ± 3 |
| benzyl | 56 ± 4 | -110 ± 4 |
| methoxymethyl | 58 ± 3 | -123 ± 3 |